Calculated reaction path (gas phase, no zero-point energy; ±0.6 kcal/mol)

C[C@H]1SN[C@@H](O)CC1=O → CC(SN)C(=O)CC=O

18
reactant, positions in Å
C -1.184 1.967 -1.072
C -0.171 0.827 -1.127
S 1.235 1.218 -0.044
N 1.798 -0.341 0.300
C 0.873 -1.232 0.988
O 1.055 -1.177 2.380
C -0.597 -0.891 0.745
C -0.823 -0.475 -0.685
O -1.481 -1.125 -1.467
H -1.578 2.083 -0.062
H -0.716 2.906 -1.365
H -2.005 1.761 -1.754
H 0.173 0.684 -2.153
H 2.229 -0.777 -0.502
H 1.089 -2.237 0.612
H 1.999 -1.233 2.548
H -0.839 -0.052 1.403
H -1.231 -1.739 0.986

18
transition state, 43.7 kcal/mol above the reactant
C -1.107 1.957 -1.155
C -0.151 0.774 -1.017
S 1.155 1.260 0.137
N 1.763 -0.319 0.536
C 0.745 -1.447 1.017
O 1.230 -1.564 2.253
C -0.686 -0.925 0.864
C -0.919 -0.462 -0.544
O -1.641 -1.029 -1.332
H -1.576 2.187 -0.200
H -0.580 2.843 -1.506
H -1.878 1.700 -1.877
H 0.284 0.534 -1.988
H 2.445 -0.654 -0.140
H 0.911 -2.298 0.336
H 2.017 -0.558 1.668
H -0.812 -0.104 1.571
H -1.373 -1.732 1.106

18
product, 6.3 kcal/mol relative to the reactant
C -1.171 1.855 -0.886
C -0.070 0.803 -0.992
S 1.278 1.330 0.091
N 2.268 -0.052 0.032
C 0.075 -1.903 1.336
O 0.844 -1.739 2.250
C -0.893 -0.848 0.855
C -0.594 -0.565 -0.610
O -0.768 -1.423 -1.444
H -1.580 1.898 0.123
H -0.775 2.839 -1.133
H -1.975 1.625 -1.583
H 0.289 0.726 -2.016
H 3.160 0.151 -0.396
H 0.049 -2.849 0.772
H 2.398 -0.444 0.954
H -0.811 0.032 1.486
H -1.899 -1.270 0.897

Bond lengths, start to saddle to product (Å; atoms in order): N4–C5 1.46, 1.59, 3.15; O6–H16 0.96, 1.40, 2.40; N4–H16 2.43, 1.19, 1.01